Retro-[2+2] cycloaddition, calculated (gas phase, electronic energies; closed-shell steps only; from a machine-learned potential)

barrier in kJ/mol
CO[C@@]1(N)C[C@](N)(O)O1 | C=C(N)OC.NC(=O)O | 101 ± 3
C[C@H]1O[C@@H](O)O1 | CC=O.O=CO | 126 ± 1
O=C1ON2CC12Br | BrC1=NC1.O=C=O | 161 ± 9
CN1CNC1CN | C/N=C/CN.C=N | 225 ± 9
C=CN[C@@]1(OC)OC[C@@H]1O | C=CNC(=O)OC.C=CO | 236 ± 3
C=C1CC/C1=C/C | C=C.C=C=C=CC | 319 ± 1